Lowest calculated barriers found (electronic energies, gas phase; reactants and products apart)

# C[C@H](O)[C@H](O)[N+](=O)[O-]
* CC(O)C=O.O=NO, Ea = 105 ± 2 kJ/mol; ΔE 53 ± 2 kJ/mol
* CC=O.[O-]/[N+](O)=C\O, Ea = 175 ± 2 kJ/mol; ΔE 124 ± 2 kJ/mol  (loss of acetaldehyde)
* C/C(O)=C\O.O=NO, Ea = 223 ± 2 kJ/mol; ΔE 95 ± 2 kJ/mol
* C[C@H](O)[C@H](O)ON=O, Ea = 234 ± 2 kJ/mol; ΔE -5 ± 2 kJ/mol  ([1,2] shift of a group)
* CC(O)/C(O)=[N+](/[O-])O, Ea = 289 ± 2 kJ/mol; ΔE 55 ± 2 kJ/mol  ([1,3] hydrogen shift)
# N#CC[C@H](O)[C@H](O)CCl
* C=C=N.O=CC(O)CCl, Ea = 220 ± 3 kJ/mol; ΔE 179 ± 3 kJ/mol
* N=C1C[C@H](O)[C@@H](CCl)O1, Ea = 276 ± 3 kJ/mol; ΔE 1 ± 3 kJ/mol
* C=C(O)C(O)CC#N.Cl, Ea = 294 ± 3 kJ/mol; ΔE 66 ± 3 kJ/mol  (loss of hydrogen chloride)
* N#CCC(O)/C=C\Cl.O, Ea = 303 ± 3 kJ/mol; ΔE 70 ± 3 kJ/mol  (loss of water)
* N#CC/C(O)=C/CCl.O, Ea = 324 ± 3 kJ/mol; ΔE 54 ± 3 kJ/mol  (loss of water)
* N=C1C[C@H](O)[C@H](O)[C@H]1Cl, Ea = 394 ± 3 kJ/mol; ΔE 4 ± 3 kJ/mol
# C#CC.C=CC12C=C1N2
* [C-]#[N+]/C(C=C)=C\C=C\C, Ea = 95 ± 3 kJ/mol; ΔE -432 ± 3 kJ/mol
* C=C=C[C@H](C)[C@@]12C=C1N2, Ea = 132 ± 3 kJ/mol; ΔE -86 ± 3 kJ/mol  (addition)
* C=C=C[C@H](C)[C@]12C=C1N2, Ea = 145 ± 3 kJ/mol; ΔE -96 ± 3 kJ/mol  (addition)
# CC#C[C@H](O)[C@@H](C)O
* CC=C=CO.CC=O, Ea = 199 ± 1 kJ/mol; ΔE 77 ± 1 kJ/mol  (loss of acetaldehyde)
* C=CO.CC=C=CO, Ea = 252 ± 1 kJ/mol; ΔE 116 ± 1 kJ/mol
* C/C=C1/O[C@@H]1[C@@H](C)O, Ea = 309 ± 1 kJ/mol; ΔE 31 ± 1 kJ/mol
* CC(O)=C=CC(C)O, Ea = 316 ± 2 kJ/mol; ΔE 0 ± 1 kJ/mol  ([1,3] shift of a group)
* C=CC(O)C#CC.O, Ea = 317 ± 1 kJ/mol; ΔE 78 ± 1 kJ/mol  (loss of water)
* C/C=C1/O[C@H](C)[C@H]1O, Ea = 328 ± 2 kJ/mol; ΔE -20 ± 1 kJ/mol
* CC1=C[C@H](O)[C@@H](C)O1, Ea = 331 ± 1 kJ/mol; ΔE -114 ± 1 kJ/mol
* C#CC.CC(O)C=O, Ea = 346 ± 1 kJ/mol; ΔE 69 ± 1 kJ/mol
* C.CC#CC(O)C=O, Ea = 395 ± 1 kJ/mol; ΔE 63 ± 1 kJ/mol  (loss of methane)